Calculated barriers (electronic energies, gas phase; relative to separate molecules; ±0.02 eV)

CC[NH:3]/N=[CH:4]\O.OC(=S)C[CH:2]=[NH:1] → CC/[N:3]=N/[C@H:4](O)[C@@H:2](CC(O)=S)[NH2:1] (addition): broken N3–H5; formed N1–H5, C2–C4; barrier 1.01 eV


O=[C:1]1C=C[NH:2][CH2:3][O:4]1 → O=[C:1]=CC=[NH:2].[CH2:3]=[O:4] (retro-[4+2] cycloaddition): broken C1–O4, N2–C3; barrier 2.15 eV

C1=C[NH:2][CH2:3][O:4]C1=[O:1] → C(=C/[N:2]=[CH2:3])/C([OH:1])=[O:4] (rearrangement): broken N2–H5, C3–O4; formed O1–H5; barrier 2.20 eV

O=[C:1]1C=C[NH:2]C[O:3]1 → O=[C:1]=C/C=[N:2]\C[OH:3] (rearrangement): broken C1–O3, N2–H4; formed O3–H4; barrier 2.90 eV

C1=[CH:2]C(=[O:1])OCN1 → C1=[C:2]=C([OH:1])OCN1 ([1,3] hydrogen shift): broken C2–H3; formed O1–H3; barrier 3.15 eV